Computed activation energies (gas phase, electronic energies; closed-shell steps only; machine-learned potential)

# C[C@@H](CO)[C@@H]1CCO1

| product | barrier (eV) | kind |
|---|---|---|
| C=C.CC(C=O)CO | 2.88 ± 0.01 | retro-[2+2] cycloaddition |
| C=CC(C)CO.C=O | 2.90 ± 0.01 | retro-[2+2] cycloaddition |
| C=C(C)C1CCO1.O | 3.18 ± 0.01 | loss of water |
| C/C=C/OCC.C=O | 3.33 ± 0.02 | loss of formaldehyde |
| CC(/C=C/CO)CO | 3.89 ± 0.01 |  |
| C=O.CCC1CCO1 | 4.22 ± 0.01 | loss of formaldehyde |

# COC(/C=C/Cl)/C=C(\N)S

| product | barrier (eV) | kind |
|---|---|---|
| COC(/C=C/Cl)/C=C(\[NH3+])[S-] | 1.45 ± 0.03 | [1,3] hydrogen shift |
| COC(/C=C/Cl)CC(N)=S | 1.87 ± 0.03 | [1,3] hydrogen shift |
| CO[C@@H]1[C@H](CCl)[C@@H]1C(N)=S | 1.98 ± 0.03 |  |
| C=O.N/C(S)=C\C=C\CCl | 2.04 ± 0.03 | loss of formaldehyde |
| CO[C@@H]1[C@@H](CCl)[C@@H]1C(N)=S | 2.07 ± 0.03 |  |
| C=O.NC(S)/C=C\C=C\Cl | 2.42 ± 0.03 | loss of formaldehyde |
| CO/C(=C/C(=N)S)CCCl | 2.73 ± 0.03 |  |
| COC(C=C=N)/C=C/Cl.S | 2.87 ± 0.03 | loss of hydrogen sulfide |